Lowest calculated barriers found (electronic energies, gas phase; reactants and products apart; machine-learned potential, ±1.8 kJ/mol)

{"reactant": "CS(=O)(=O)CC(=O)F.[SiH4]", "reactions_kj_mol": [{"product": "CS(=O)(=O)CC(F)O[SiH3]", "barrier": 160, "reaction_energy": -145, "type": "addition"}, {"product": "CS(=O)(=O)CC=O.F[SiH3]", "barrier": 167, "reaction_energy": -137}, {"product": "C[SH](=O)(CC(=O)F)O[SiH3]", "barrier": 178, "reaction_energy": 73, "type": "addition"}]}


{"reactant": "C=C(C)C(=C)/C(=C\\O)CC", "reactions_kj_mol": [{"product": "C=C(C)/C(C)=C(/C=O)CC", "barrier": 118, "reaction_energy": -25, "type": "[1,5] hydrogen shift"}, {"product": "C=C1C(C)(C)C1(C=O)CC", "barrier": 177, "reaction_energy": 49}, {"product": "C=C(C)/C(C)=C(\\C=O)CC", "barrier": 216, "reaction_energy": -33, "type": "[1,5] hydrogen shift"}, {"product": "C=C(C)C1=C(CC)C(O)C1", "barrier": 231, "reaction_energy": 23, "type": "ring closure (ring of 4)"}, {"product": "C=C1C(CC)=COCC1C", "barrier": 275, "reaction_energy": -50}]}